Calculated start, saddle point and product (gas phase, no zero-point energy; from a machine-learned potential, ±0.03 eV)

CC(C(=O)[O-])c1ccc(Cl)cc1 → C/C(=C(/[O-])O)c1ccc(Cl)cc1 ([1,3] hydrogen shift)

Start (Å)
C 2.27 -0.65 -0.60
C 0.82 -1.15 -0.64
C 0.35 -1.29 -2.13
O 0.57 -0.28 -2.85
O -0.19 -2.37 -2.42
C -0.08 -0.21 0.11
C -0.30 1.10 -0.33
C -1.11 1.97 0.38
C -1.72 1.53 1.55
Cl -2.74 2.64 2.44
C -1.54 0.24 2.01
C -0.72 -0.62 1.29
H 2.61 -0.53 0.43
H 2.34 0.31 -1.11
H 2.92 -1.35 -1.11
H 0.76 -2.13 -0.19
H 0.16 1.39 -1.27
H -1.28 2.98 0.03
H -2.03 -0.08 2.92
H -0.57 -1.63 1.64

Saddle point (Å), 2.04 eV above the start
C 2.10 -1.31 -0.17
C 0.72 -1.00 -0.73
C 0.77 -0.78 -2.24
O 1.19 0.14 -2.91
O 0.22 -1.90 -2.71
C -0.09 -0.06 0.04
C -0.82 0.98 -0.57
C -1.64 1.83 0.17
C -1.74 1.67 1.54
Cl -2.75 2.74 2.48
C -1.02 0.66 2.18
C -0.21 -0.18 1.44
H 2.05 -1.64 0.86
H 2.76 -0.43 -0.22
H 2.58 -2.11 -0.75
H 0.10 -2.10 -1.52
H -0.73 1.13 -1.63
H -2.18 2.63 -0.32
H -1.11 0.54 3.25
H 0.32 -0.97 1.95

Product (Å), 0.70 eV from the start
C 1.32 -1.94 -0.00
C 0.58 -0.89 -0.80
C 0.52 -0.90 -2.21
O -0.04 -0.10 -2.97
O 1.18 -1.94 -2.88
C -0.07 0.13 -0.03
C -0.82 1.21 -0.59
C -1.43 2.17 0.20
C -1.32 2.12 1.58
Cl -2.09 3.35 2.57
C -0.61 1.10 2.18
C 0.01 0.13 1.39
H 0.65 -2.48 0.68
H 2.10 -1.51 0.63
H 1.81 -2.70 -0.60
H 1.59 -2.51 -2.23
H -0.91 1.25 -1.66
H -1.99 2.97 -0.27
H -0.52 1.05 3.26
H 0.55 -0.65 1.90

Changing bonds at start, saddle and product (Å; atoms numbered as listed): C2-H16 1.09, 1.48, 2.38; O5-H16 2.44, 1.21, 0.96


CC1=CCCN1C(=O)Br → CC1=NCC=C1.O=CBr

Start (Å)
C -1.52 -1.38 0.74
C -0.29 -0.62 0.37
C 0.94 -0.90 0.81
C 1.97 0.03 0.25
C 1.11 1.12 -0.41
N -0.25 0.53 -0.47
C -1.15 1.22 -1.19
O -0.91 2.26 -1.74
Br -2.92 0.44 -1.42
H -2.28 -0.73 1.18
H -1.97 -1.87 -0.12
H -1.24 -2.13 1.47
H 1.16 -1.73 1.47
H 2.60 -0.47 -0.49
H 2.62 0.45 1.01
H 1.06 2.03 0.19
H 1.42 1.39 -1.41

Saddle point (Å), 2.78 eV above the start
C -1.80 -0.72 1.16
C -0.49 -0.19 0.72
C 0.74 -0.86 0.71
C 1.65 -0.02 0.00
C 1.03 1.35 0.14
N -0.39 1.01 0.12
C -0.11 0.35 -1.89
O -0.18 1.17 -2.70
Br -0.96 -1.53 -2.14
H -2.35 0.04 1.72
H -2.40 -1.01 0.30
H -1.67 -1.60 1.80
H 0.91 -1.87 1.03
H 1.12 -0.11 -1.15
H 2.71 -0.21 -0.02
H 1.26 1.80 1.11
H 1.28 2.05 -0.66

Product (Å), 0.88 eV from the start
C -1.72 -0.78 1.22
C -0.42 -0.14 0.90
C 0.86 -0.87 0.76
C 1.80 0.05 0.49
C 1.13 1.39 0.47
N -0.28 1.14 0.73
C -0.25 0.15 -2.55
O -0.42 1.06 -3.28
Br -1.30 -1.49 -2.62
H -2.50 -0.02 1.29
H -1.99 -1.50 0.45
H -1.66 -1.32 2.16
H 0.98 -1.93 0.86
H 0.50 0.06 -1.75
H 2.86 -0.12 0.34
H 1.52 2.06 1.24
H 1.24 1.91 -0.48

Bond lengths, start to saddle to product (Å; atoms in order): C4-H14 1.09, 1.27, 2.60; N6-C7 1.35, 2.14, 3.42; C7-H14 4.17, 1.51, 1.09